Calculated reaction energies (electronic energies, gas phase; products apart; closed-shell steps only; machine-learned potential, ±3 kJ/mol)

{
 "reactant": "C=CC(C)N/C=C/C#CC",
 "reactions_kj_mol": [
  {
   "product": "CC#CC(C=N)C/C=C/C",
   "reaction_energy": -15,
   "type": "[3,3] sigmatropic shift"
  },
  {
   "product": "C=C[C-](C)/[NH+]=C\\CC#CC",
   "reaction_energy": 110,
   "type": "[1,4] hydrogen shift"
  },
  {
   "product": "CC#C[C@H]1C=N[C@@H](C)CC1",
   "reaction_energy": -84
  }
 ]
}

* * *

{
 "reactant": "C=CNC(C=C)Oc1ccccc1",
 "reactions_kj_mol": [
  {
   "product": "C/C=C/Oc1ccccc1.C=C=N",
   "reaction_energy": 92
  }
 ]
}

* * *

{
 "reactant": "C=CCN/C=C\\C1CCC1",
 "reactions_kj_mol": [
  {
   "product": "C=CCC(C=N)C1CCC1",
   "reaction_energy": -35,
   "type": "[3,3] sigmatropic shift"
  },
  {
   "product": "C[C@H]1CN=C[C@@H]1C1CCC1",
   "reaction_energy": -107
  }
 ]
}